Substituent effects on [R]CC(=O)SC with phosphaethene (addition), computed (gas phase, electronic energies; relative to separate molecules; lowest routes found; machine-learned potential)

R = propargyl: C#CCCC(=O)SC.C=P → C#CCCC(O)(P=C)SC

R,barrier / kcal/mol,reaction energy / kcal/mol
trifluoromethyl,43.3 ± 0.8,-5.2 ± 0.8
propargyl,43.8 ± 0.7,-3.7 ± 0.7
oxiranyl,44.0 ± 0.7,-7.5 ± 0.7
hydroxymethyl,44.0 ± 0.7,-1.1 ± 0.6
H,44.2 ± 0.5,-4.7 ± 0.5
acetamido,46.6 ± 0.8,-7.2 ± 0.8
difluoromethyl,46.6 ± 0.7,-5.6 ± 0.7
4-chlorophenyl,47.6 ± 1.0,-4.4 ± 1.0
cyclopropyl,49.1 ± 0.7,-2.9 ± 0.7